Calculated start, saddle point and product (electronic energies, gas phase; ±2 kJ/mol)

CO[Si](C)(C)C(C)O → CO[Si](C)(O)C(C)C

Start (Å)
C 1.0 -1.8 -1.9
O 1.4 -0.6 -1.2
Si 0.4 0.3 -0.3
C -1.0 0.9 -1.3
C 1.5 1.7 0.4
C -0.3 -0.7 1.2
C -0.9 0.1 2.3
O -1.2 -1.7 0.7
H 1.8 -2.2 -2.4
H 0.5 -2.5 -1.2
H 0.3 -1.5 -2.7
H -1.7 1.5 -0.7
H -0.7 1.6 -2.1
H -1.6 0.1 -1.7
H 1.9 2.2 -0.5
H 0.9 2.4 0.9
H 2.3 1.3 1.0
H 0.5 -1.3 1.6
H -1.3 -0.5 3.1
H -0.1 0.8 2.7
H -1.7 0.7 1.9
H -2.0 -1.2 0.3

Saddle point (Å), 254 kJ/mol above the start
C 1.1 -2.0 -2.0
O 1.2 -0.8 -1.3
Si 0.0 -0.0 -0.3
C -1.3 1.1 -1.1
C 1.3 1.5 0.2
C 0.1 -0.3 1.5
C -0.7 0.3 2.6
O -1.0 -1.5 -0.1
H 2.0 -2.6 -1.8
H 0.2 -2.5 -1.7
H 1.1 -1.7 -3.1
H -1.8 1.6 -0.3
H -0.8 1.8 -1.7
H -2.0 0.5 -1.7
H 1.6 1.8 -0.8
H 0.8 2.3 0.7
H 2.2 1.2 0.7
H 0.8 -1.0 1.9
H -1.2 -0.4 3.2
H -0.0 0.9 3.2
H -1.5 1.0 2.2
H -1.9 -1.4 -0.1

Product (Å), -161 kJ/mol from the start
C 0.6 -1.8 -2.4
O 0.9 -1.1 -1.2
Si -0.3 -0.5 -0.2
C -1.4 0.7 -1.0
C 1.6 1.3 0.8
C 0.6 0.2 1.3
C -0.3 0.6 2.4
O -1.2 -1.8 0.3
H 1.5 -2.3 -2.7
H -0.2 -2.5 -2.3
H 0.3 -1.1 -3.2
H -2.2 1.1 -0.4
H -0.8 1.6 -1.4
H -1.9 0.3 -1.9
H 2.3 1.0 0.1
H 1.0 2.2 0.5
H 2.1 1.7 1.7
H 1.3 -0.6 1.7
H -1.0 -0.2 2.7
H 0.2 1.0 3.2
H -0.9 1.5 2.0
H -2.1 -1.7 0.3

Bond lengths, start to saddle to product (Å; atoms in order): Si3–C5 1.86, 2.01, 2.81; C6–O8 1.45, 2.26, 2.88; Si3–O8 2.75, 1.81, 1.65; C5–C6 3.09, 2.54, 1.53


NCC(=C=O)NN → N=C(CN)C(N)=O ([1,3] shift of a group)

Start (Å)
N -1.1 -1.4 0.9
C 0.1 -0.6 1.2
C 0.5 0.2 0.0
C 1.6 0.0 -0.6
O 2.7 -0.1 -1.0
N -0.5 1.1 -0.4
N -0.1 1.7 -1.7
H -1.4 -1.8 1.8
H -0.8 -2.2 0.3
H -0.1 0.1 2.0
H 1.0 -1.2 1.6
H -1.4 0.7 -0.5
H -0.5 1.1 -2.4
H -0.5 2.6 -1.7

Saddle point (Å), 156 kJ/mol above the start
N -1.0 -1.5 0.8
C 0.1 -0.6 1.3
C 0.3 0.5 0.3
C 1.2 0.6 -0.8
O 2.3 0.3 -1.1
N -0.7 1.3 -0.1
N 0.2 1.4 -1.7
H -1.3 -2.1 1.6
H -0.7 -2.1 0.1
H -0.2 -0.2 2.2
H 1.0 -1.1 1.4
H -1.6 0.8 -0.2
H -0.3 0.8 -2.3
H 0.5 2.2 -2.1

Product (Å), -259 kJ/mol from the start
N -1.2 -1.5 1.2
C 0.1 -0.9 0.9
C -0.2 0.2 -0.2
C 1.1 0.9 -0.7
O 2.2 0.5 -0.4
N -1.3 0.6 -0.6
N 0.8 1.9 -1.6
H -1.1 -1.9 2.1
H -1.4 -2.3 0.6
H 0.5 -0.4 1.7
H 0.9 -1.5 0.5
H -2.0 0.1 -0.1
H -0.2 2.1 -1.8
H 1.6 2.4 -2.0

Changing bonds at start, saddle and product (Å; atoms numbered as listed): N6–N7 1.43, 1.81, 2.68; C4–N7 2.63, 1.55, 1.35


OCC1(S)COCCS1 → OCC(=S)COCCS

Start (Å)
O -0.1 2.6 1.4
C -0.9 1.6 1.0
C -0.3 0.6 0.0
S 0.4 1.5 -1.4
C 0.9 -0.1 0.7
O 1.6 -1.0 -0.0
C 0.8 -2.2 -0.3
C -0.4 -1.8 -1.2
S -1.5 -0.6 -0.4
H 0.3 3.0 0.6
H -1.8 2.0 0.5
H -1.3 1.1 1.9
H -0.8 1.9 -1.9
H 1.7 0.7 1.0
H 0.5 -0.5 1.7
H 0.4 -2.6 0.6
H 1.4 -2.9 -0.8
H -0.1 -1.4 -2.2
H -1.0 -2.7 -1.4

Saddle point (Å), 173 kJ/mol above the start
O -0.0 2.7 1.4
C -0.9 1.6 1.1
C -0.1 0.7 0.1
S 0.4 1.6 -1.4
C 1.0 -0.1 0.8
O 1.6 -1.1 0.0
C 0.7 -2.1 -0.4
C -0.3 -1.6 -1.4
S -1.4 -0.4 -0.6
H 0.3 3.1 0.6
H -1.8 2.0 0.6
H -1.1 1.1 2.0
H -1.4 0.5 -1.6
H 1.7 0.6 1.1
H 0.5 -0.6 1.7
H 0.2 -2.5 0.5
H 1.3 -2.9 -0.9
H 0.2 -1.0 -2.2
H -0.9 -2.4 -1.8

Product (Å), 103 kJ/mol from the start
O 0.8 3.2 1.4
C -0.2 2.2 1.1
C 0.3 1.2 0.1
S 0.5 1.6 -1.4
C 0.8 -0.1 0.8
O 1.3 -1.1 -0.1
C 0.5 -2.2 -0.4
C -0.6 -1.9 -1.4
S -2.1 -1.2 -0.6
H 1.1 3.6 0.6
H -1.1 2.7 0.7
H -0.5 1.7 2.0
H -2.6 -0.6 -1.6
H 1.5 0.2 1.5
H -0.1 -0.5 1.3
H 0.1 -2.6 0.5
H 1.2 -2.9 -0.8
H -0.2 -1.1 -2.1
H -0.9 -2.8 -1.9

Bond lengths, start to saddle to product (Å; atoms in order): C3–S9 1.81, 1.87, 3.48; S4–H13 1.34, 2.08, 3.86; S9–H13 3.00, 1.42, 1.34